Easiest reactions found, calculated (gas phase, no zero-point energy; relative to separate molecules; products apart, ions in contact; closed-shell steps only; machine-learned potential)

{
  "reactant": "CC1NS1.O=C/C=C/CO",
  "reactions_kcal_mol": [
    {
      "product": "C[C@]1([C@@H](/C=C\\O)CO)NS1",
      "reaction_energy": -20,
      "barrier": 50,
      "error": 1,
      "type": "addition"
    },
    {
      "product": "O/C=C\\[C@H](CO)C[C@@H]1NS1",
      "reaction_energy": -15,
      "barrier": 54,
      "error": 1,
      "type": "addition"
    }
  ]
}


{
  "reactant": "C=C(CO)C(F)N=N",
  "reactions_kcal_mol": [
    {
      "product": "C/C(=C/F)CO.N#N",
      "reaction_energy": -54,
      "barrier": 15,
      "error": 1,
      "type": "loss of nitrogen"
    },
    {
      "product": "C/C(=C\\F)CO.N#N",
      "reaction_energy": -55,
      "barrier": 17,
      "error": 1,
      "type": "loss of nitrogen"
    },
    {
      "product": "O/C=C1\\CNNC1F",
      "reaction_energy": -14,
      "barrier": 57,
      "error": 1
    }
  ]
}


{
  "reactant": "CC(=O)CN[O-]",
  "reactions_kcal_mol": [
    {
      "product": "C=C([O-])CNO",
      "reaction_energy": -14,
      "barrier": 3,
      "error": 1,
      "type": "[1,5] hydrogen shift"
    },
    {
      "product": "C=C(C)[O-].N=O",
      "reaction_energy": 10,
      "barrier": 15,
      "error": 2,
      "type": "dissociation"
    },
    {
      "product": "C/C([O-])=C\\NO",
      "reaction_energy": -8,
      "barrier": 22,
      "error": 1,
      "type": "[1,3] hydrogen shift"
    },
    {
      "product": "CC(=O)C[N-]O",
      "reaction_energy": 12,
      "barrier": 34,
      "error": 1,
      "type": "[1,2] hydrogen shift"
    }
  ]
}


{
  "reactant": "C/C(O)=C1\\CC1(C)Br",
  "reactions_kcal_mol": [
    {
      "product": "Br.CC(=O)C1=C(C)C1",
      "reaction_energy": 23,
      "barrier": 27,
      "error": 1,
      "type": "loss of hydrogen bromide"
    }
  ]
}


{
  "reactant": "C=CO/C=N/C.O[C@]12C[C@H]1[C@H]2Cl",
  "reactions_kcal_mol": [
    {
      "product": "C/N=C/O[C@@H](C)O[C@]12C[C@H]1[C@H]2Cl",
      "reaction_energy": -28,
      "barrier": 38,
      "error": 1,
      "type": "addition"
    },
    {
      "product": "C/N=C/OCC[C@@]1(Cl)[C@@H]2C[C@@]21O",
      "reaction_energy": -32,
      "barrier": 86,
      "error": 1,
      "type": "addition"
    }
  ]
}


{
  "reactant": "CC1=CC(C=S)CC1",
  "reactions_kcal_mol": [
    {
      "product": "CC1=CC[C@H]2[C@@H](S)[C@@H]12",
      "reaction_energy": 8,
      "barrier": 33,
      "error": 1
    },
    {
      "product": "C=C1CC[C@H]2[C@@H](S)[C@@H]12",
      "reaction_energy": 10,
      "barrier": 36,
      "error": 1
    },
    {
      "product": "CC1=C/C(=C\\S)CC1",
      "reaction_energy": -5,
      "barrier": 58,
      "error": 1,
      "type": "[1,3] hydrogen shift"
    },
    {
      "product": "C=C(C)/C=C(\\C)C=S",
      "reaction_energy": 10,
      "barrier": 86,
      "error": 2
    }
  ]
}


{
  "reactant": "C/C(N)=C1\\ON1C",
  "reactions_kcal_mol": [
    {
      "product": "C/N=C(\\[O-])C(C)=[NH2+]",
      "reaction_energy": -58,
      "barrier": 10,
      "error": 2,
      "type": "ring opening"
    },
    {
      "product": "C/N=C1/OC1(C)N",
      "reaction_energy": -45,
      "barrier": 11,
      "error": 2,
      "type": "[1,3] shift of a group"
    }
  ]
}


{
  "reactant": "C/C=C(\\CO)C(C)N",
  "reactions_kcal_mol": [
    {
      "product": "C=CC(=C)C(C)N.O",
      "reaction_energy": 11,
      "barrier": 71,
      "error": 1,
      "type": "loss of water"
    },
    {
      "product": "CC[C@]1([C@H](C)N)CO1",
      "reaction_energy": 9,
      "barrier": 72,
      "error": 1
    },
    {
      "product": "C=C/C(=C/C)CO.N",
      "reaction_energy": 15,
      "barrier": 75,
      "error": 1,
      "type": "loss of ammonia"
    },
    {
      "product": "C=C/C(=C\\C)CO.N",
      "reaction_energy": 15,
      "barrier": 77,
      "error": 1,
      "type": "loss of ammonia"
    },
    {
      "product": "C/C=C/C(C)N.C=O",
      "reaction_energy": 20,
      "barrier": 89,
      "error": 1,
      "type": "loss of formaldehyde"
    }
  ]
}